Isomers, calculated energies in kcal/mol (gas phase, no zero-point energy; best shapes found; from a machine-learned potential)

isomer,energy
CC1(N)CCCC(=O)C1,0.0
CC1(N)C=C(O)CCC1,10.0 ± 0.6
CCC/C(O)=C\C(C)=N,22.3 ± 0.6
C=C(O)CCCC(C)=N,24.6 ± 0.6
CCCC(C)(N)C=C=O,26.3 ± 0.6

isomer,energy
C/C(C=C=CF)=C/C=P/N,0.0
CC(/C=C\PN)=C\C#CF,22.4 ± 0.7
CC1=C[C@H](PN)[C@@H]1C#CF,31.2 ± 0.7

isomer,energy
CCC1OC/C(=N/C)CS1,0.0
C=NC(=C)COC(S)CC,17.4 ± 0.7
C/C=C/OC/C(CS)=N/C,18.2 ± 0.7

isomer,energy
C=C1CCCCC1Cl,0.0
C=C1CCCC1CCl,6.2 ± 0.6
Cl[C@H]1CCC[C@H]2C[C@H]21,9.2 ± 0.6
C=CCC(Cl)C(=C)C,21.4 ± 0.6
C=CCC/C(C)=C/Cl,22.3 ± 0.6
C[C@]12CC[C@H]1C[C@@H]2Cl,29.2 ± 0.6

isomer,energy
C#CC12CP(CS1)S2,0.0
C#CC1=CP(CS)S1,13.6 ± 0.6
C#CC1(S)CP=CS1,15.8 ± 0.6
C1=C2SCP3CC12S3,16.8 ± 0.7
C#CC(=S)SCP=C,29.2 ± 0.6

isomer,energy
CC/C(C)=C/CC=O,0.0
CC[C@@]1(C)C[C@@H]1C=O,2.9 ± 0.3
CC[C@]1(C)O[C@H]2C[C@H]21,27.7 ± 0.3

isomer,energy
NC1=CC(=S)NOC1,0.0
N=C1CONC(=S)C1,4.9 ± 0.6
N=C1CON=C(S)C1,8.8 ± 0.6
N=C([S-])CC(=N)C=[OH+],28.1 ± 2.1
[NH2+]=C1CON=C([S-])C1,32.9 ± 0.6

isomer,energy
CC(=O)CC1CN=CSC1,0.0
C=NCSC/C=C/C(C)=O,25.4 ± 0.7
CC1=CC2CSCN(C2)O1,43.9 ± 0.7

isomer,energy
C#CCC(=C=C)C(O)Br,0.0
C#C[C@]1([C@H](O)Br)CC1=C,5.0 ± 0.6
C#C[C@H](C1=CC1)[C@H](O)Br,22.3 ± 0.6

isomer,energy
C=CC(O)NC=O,0.0
C=CC(N)OC=O,2.8 ± 0.5
C=C[C@H]1N[C@@H](O)O1,25.1 ± 0.5